Isomers, calculated energies in kJ/mol (electronic energies, gas phase; best shapes found; from a machine-learned potential)

CC/C(S)=C\C(F)C=O < CCC(=S)[C@H]1[C@@H](O)[C@H]1F < CC/C(S)=C1\[C@H](F)[C@@H]1O
0, 77 ± 3, 117 ± 3

---

CP1C=NN1 < C/P=C\N=N < CC1[N-][NH+]=P1 < C/P=C/N=N
0, 42 ± 1, 48 ± 2, 52 ± 1

---

CO/C=C/C(C)=C\N(C)C < CO/C=C/C/C=C/N(C)C < C=C(/C=C\COC)N(C)C < CO/C=C/[C@H]1C[C@@H]1N(C)C
0, 14 ± 3, 24 ± 3, 49 ± 3

---

CC[C@H]1CSC[C@H]1SC < CC[C@H]1CS[C@H]1CSC < CCC(/C=C\SC)CS
0, 63 ± 3, 70 ± 3